Isomers by computed energy, kcal/mol (gas phase, electronic energies; best shapes found; ±0.5 kcal/mol)

isomer,energy
[C-]#[N+]C(F)/C=C/C,0.0
C/C=C1\C=NC1F,4.0
CC=C=C/N=C/F,8.2
C=CC1=CNC1F,9.3
CC(F)C1=CN=C1,39.5

isomer,energy
C=C1C=CC(=C)C(O)C1,0.0
C=C/C=C/C(=C)CC=O,13.4
C=C=CCC(=C)CC=O,32.2
C=C1C[C@@]2(CC=O)C[C@@H]12,32.6